Reactions found by calculation (gas phase, no zero-point energy; reactants and products apart; closed-shell steps only; ±0.6 kcal/mol)

C[CH:2](N=[CH2:1])/[C:3](C)=[N:4]/N → C[C:2]1=N[CH2:1][N:4](N)[CH:3]1C (rearrangement): broken C2–H5; formed C1–N4, C3–H5; ΔE = -9.0 kcal/mol; barrier 49.1 kcal/mol

C=N[CH:1](C)/C(C)=[N:2]/N → C=N/[C:1](C)=C(\C)[NH:2]N ([1,3] hydrogen shift): broken C1–H3; formed N2–H3; ΔE = 9.5 kcal/mol; barrier 64.7 kcal/mol

C=[N:1][CH:2](C)/C(C)=N/[NH2:3] → C/C(N=[NH:3])=[CH:2]/C.C=[NH:1] (fragmentation): broken N1–C2, N3–H4; formed N1–H4; ΔE = 24.9 kcal/mol; barrier 77.3 kcal/mol


C[NH:1][CH:2](C)[CH2:3]/C=[CH:4]\F → C/[N:1]=[CH:2]/C.F[CH2:4]C=[CH2:3] (fragmentation): broken N1–H5, C2–C3; formed C4–H5; ΔE = 17.3 kcal/mol; barrier 52.5 kcal/mol

C[NH:1][CH:2](C)[CH2:3]/C=[CH:4]\F → C/[N:1]=[CH:2]\C.F[CH2:4]C=[CH2:3] (fragmentation): broken N1–H5, C2–C3; formed C4–H5; ΔE = 20.8 kcal/mol; barrier 53.0 kcal/mol

CN[CH:1]([CH3:2])[CH2:3]/C=[CH:4]\F → CN[CH:1]=[CH2:2].F[CH2:4]C=[CH2:3] (fragmentation): broken C1–C3, C2–H5; formed C4–H5; ΔE = 21.7 kcal/mol; barrier 60.7 kcal/mol

C[NH:1][CH:2](C/C=C\F)[CH3:3] → C[NH2:1].F/C=C\C[CH:2]=[CH2:3] (loss of methylamine): broken N1–C2, C3–H4; formed N1–H4; ΔE = 20.6 kcal/mol; barrier 69.9 kcal/mol

CC(C/[CH:2]=[CH:3]\F)[NH:1]C → C[C@@H]1C[C@H:2]([CH2:3]F)[N:1]1C (rearrangement): broken N1–H4; formed N1–C2, C3–H4; ΔE = 1.4 kcal/mol; barrier 100.3 kcal/mol

CC(C/[CH:2]=[CH:3]\F)N[CH3:1] → C[C@@H]1C[C@H:2]([CH2:3]F)[CH2:1]N1 (rearrangement): broken C1–H4; formed C1–C2, C3–H4; ΔE = -17.2 kcal/mol; barrier 101.7 kcal/mol


C=CN[C:1](C)=C=[C:2](CC)[CH2:3][CH3:4] → C=CN[CH:1](C)C#[C:2]CC.[CH2:3]=[CH2:4] (loss of ethylene): broken C2–C3, C4–H5; formed C1–H5; ΔE = 31.1 kcal/mol; barrier 63.1 kcal/mol


F[C@H]1S[C@@H]2[C@H]1[PH:3]2.NOC/[CH:1]=[CH:2]\S → NOC[C@H:1]([CH2:2]S)[P:3]1[C@H]2[C@@H](F)S[C@H]21 (addition): broken P3–H4; formed C1–P3, C2–H4; ΔE = -23.8 kcal/mol; barrier 42.6 kcal/mol


CC(C)=C(C)/C([NH:1]C)=[CH:2]\F → CC(C)=C(C)/C(=[N:1]\C)[CH2:2]F ([1,3] hydrogen shift): broken N1–H3; formed C2–H3; ΔE = -4.9 kcal/mol; barrier 55.9 kcal/mol


C[C@@H]1C[C@@:1]2(Cl)C1=N[CH2:2]2 → CC1C[C:1](Cl)=C1N=[CH2:2] (ring opening): broken C1–C2; ΔE = -26.2 kcal/mol; barrier 29.7 kcal/mol

C[C@@H]1C[C@:1]2(Cl)[CH2:2][N:3]=[C:4]12 → CC(C[C:1](Cl)=[CH2:2])[C:4]#[N:3] (rearrangement): broken C1–C4, C2–N3; ΔE = -55.6 kcal/mol; barrier 38.3 kcal/mol